Loss of hydrogen fluoride: 10 computed examples (electronic energies, gas phase; products apart; closed-shell steps only; ±0.6 kcal/mol)

(reaction energy, barrier; kcal/mol)
FCC1CCCC1 | C1C[C@@H]2C[C@@H]2C1.F | 17 | 80
O=C[C@@]1(F)C[C@@H](F)O[C@@]1(F)Cl | F.O=C[C@@]1(F)C=CO[C@@]1(F)Cl | 20 | 61
C[C@@]1(F)ONCS[C@@]1(C)C=O | C=C1ONCSC1(C)C=O.F | 24 | 54
CC(=O)[C@@H]1CC[C@@H](CF)C1 | C=C1CCC(C(C)=O)C1.F | 12 | 64
C[C@@H]1C[C@@H](F)NN1 | CC1C=CNN1.F | 18 | 48
CC(C)(F)/N=C/F | CC(C)=N[C]F.F | 52 | 51
N=C1CC(F)NN[SiH2]1 | F.N=C1CC=NN[SiH2]1 | 7 | 46
C[C@@H](F)[C@@H](C)B[SiH2]Cl | C=CC(C)B[SiH2]Cl.F | 18 | 61
CCC(O)(F)C=C=O | CCC(=O)C=C=O.F | 3 | 35
C=CNC(N)(F)COC | C=C/N=C(\N)COC.F | 9 | 29